Isomers, calculated energies in kcal/mol (gas phase, electronic energies; best shapes found; machine-learned potential, ±0.8 kcal/mol)

CC(C)C[C@H]1OCC[C@]1(S)Br  0.0
CC(C)C[C@@H](O)[C@]1(Br)S[C@H]1C  2.5
C=C[C@](S)(Br)[C@H](O)CC(C)C  10.2